Isomers, calculated energies in kcal/mol (gas phase, no zero-point energy; best shapes found)

C[C@@H]1[C@@H](C)CO[C@H]1C < C[C@H]1[C@@H](C)CO[C@@H]1C < C/C=C(\C)C(C)CO
0.0, 1.3 ± 0.3, 10.5 ± 0.3

C=CC[C@@H](C)[C@@](C)(Cl)C#CCl < C[C@H](C1CC1)[C@@](C)(Cl)C#CCl < C[C@@H]1[C@H]2C[C@H]2[C@H](Cl)[C-]2[Cl+][C@@]21C
0.0, 5.0 ± 0.8, 35.3 ± 0.8

C=C[C@@H](O)[C@H](C)[SiH2]N=S < C=C[C@H]1ON(S)[SiH2][C@H]1C < C=C[SiH2]N(S)O/C=C\C < CC(/C=C/CS)[SiH2]N=O
0.0, 10.4 ± 2.1, 21.9 ± 2.1, 26.0 ± 2.1

C/C=N/CC1=CCCC1N < CCN1C[C@]12C=CC[C@H]2N < C/C=C\C1(C=N)CN1CC < CCN1CC1/C=C\CC=N < CC[NH+]1[CH-]C12C=CCC2N < CCNCC1=C=CCC1N
0.0, 17.1 ± 0.7, 30.0 ± 0.7, 32.4 ± 0.7, 64.0 ± 0.7, 68.9 ± 0.7

C#CC(=O)OCC(O)C(=C)C < C#CC(=O)OC(CO)C(=C)C < C#C[C@]1(O)OC[C@@H](C(=C)C)O1
0.0, 1.7 ± 0.5, 8.0 ± 0.4

O=C1CC=CC=NC1 < O=C1C=NC=CCC1 < OC1=CCC=CN=C1 < O=C1[C@@H]2CCC=N[C@H]12 < C1=N[C@H]2O[C@]23CC[C@H]13 < OC1=C=NC=CCC1 < C1=NC=C2CCC1O2 < O=C1CC[C@H]2C=N[C@H]12
0.0, 2.8 ± 0.6, 8.7 ± 0.6, 23.3 ± 0.6, 34.8 ± 0.6, 40.2 ± 0.6, 41.5 ± 0.6, 43.3 ± 0.6